[R]C1NC(=O)NC1=O ([1,3] hydrogen shift): computed barriers against R (gas phase, electronic energies; closed-shell steps only; lowest routes found; ±0.7 kcal/mol)

R = acetyl: CC(=O)C1NC(=O)NC1=O → CC(=O)c1[nH]c(=O)[nH]c1O

| R | barrier (kcal/mol) | reaction energy (kcal/mol) |
|---|---|---|
| formyl | 70.5 | 7.9 |
| silyl | 72.8 | 16.2 |
| acetyl | 73.0 | 9.1 |
| cyano | 73.4 | 12.9 |
| methoxycarbonyl | 74.8 | 8.0 |
| mercapto | 76.6 | 17.6 |
| methylsulfonyl | 76.6 | 14.8 |
| trifluoromethyl | 77.0 | 19.6 |
| methylthio | 77.4 | 18.0 |
| chloromethyl | 78.1 | 23.0 |
| oxiranyl | 80.1 | 19.6 |
| trifluoromethoxy | 80.4 | 26.5 |
| difluoromethyl | 80.4 | 21.2 |
| isopropenyl | 81.0 | 19.3 |
| carbamoyl | 81.0 | 13.8 |
| cyanomethyl | 81.1 | 24.1 |
| methyl | 81.2 | 22.9 |
| ethyl | 81.4 | 23.7 |
| isopropyl | 81.7 | 24.4 |
| amino | 82.0 | 22.4 |
| fluoromethyl | 82.8 | 22.5 |
| hydroxymethyl | 83.5 | 23.3 |
| acetoxy | 84.6 | 26.3 |
| acetamido | 86.4 | 20.9 |